Lowest calculated barriers found (gas phase, no zero-point energy; reactants and products apart; closed-shell steps only; machine-learned potential)

Reactions of COC(CS)SC
→ COC(S)CSC: barrier 242 ± 2 kJ/mol, energy change +1 ± 2 kJ/mol
→ C=C(OC)SC.S: barrier 331 ± 9 kJ/mol, energy change +73 ± 2 kJ/mol
→ COC.S=CCS: barrier 336 ± 2 kJ/mol, energy change +107 ± 2 kJ/mol
→ C=S.COCSC: barrier 362 ± 2 kJ/mol, energy change +119 ± 2 kJ/mol

* * *

Reactions of C#CC(C)=C=C(C=S)N=S
→ CC1=C2C1=CSN=C2C=S: barrier 35 ± 9 kJ/mol, energy change -98 ± 9 kJ/mol

* * *

Reactions of C=C(C)C#N.CC1(O)C=N1
→ CC1=C=N[C@H]2N(C1)[C@@]2(C)O: barrier 128 ± 3 kJ/mol, energy change +56 ± 3 kJ/mol
→ C=C(C)C(=N)OC1(C)C=N1: barrier 212 ± 3 kJ/mol, energy change -41 ± 3 kJ/mol
→ C[C@H](C#N)CO[C@]1(C)C=N1: barrier 220 ± 3 kJ/mol, energy change -55 ± 3 kJ/mol